Computed reactions, easiest found (gas phase, no zero-point energy; from a machine-learned potential)

{"reactant": "C=C(C)CC1=[S+][BH2-]C1", "reactions_kcal_mol": [{"product": "CC1=CC2C[BH2-][S+]2C1", "barrier": 46.5, "reaction_energy": -14.9, "error": 0.6}, {"product": "BCC1CC(=C)CS1", "barrier": 58.5, "reaction_energy": -5.1, "error": 2.1}, {"product": "B/C=C1/CC(C)CS1", "barrier": 60.9, "reaction_energy": -18.4, "error": 0.6}, {"product": "BC/C(S)=C/C(=C)C", "barrier": 70.2, "reaction_energy": 6.3, "error": 0.6}]}